Computed reactions and their energies (gas phase, no zero-point energy; reactants and products apart; from a machine-learned potential, ±0.8 kcal/mol)

reactant: C(=[O:3])[OH:4].FC(F)(F)O[CH:2]1C[NH:1]1
product: FC(F)(F)O[CH:2](C[NH2:1])[O:3]C=[O:4]
bonds: broken N1–C2, O4–H5; formed N1–H5, C2–O3
reaction energy: -28.5 kcal/mol

reactant: FC(F)(F)OC1C[NH:1]1.O=[CH:2][OH:3]
product: O=[CH:2][N:1]1CC1OC(F)(F)F.[OH2:3]
bonds: broken N1–H4, C2–O3; formed N1–C2, H4–O3
reaction energy: 3.8 kcal/mol

reactant: FC(F)(F)O[CH:2]1C[NH:1]1.O[CH:4]=[O:3]
product: O[C@H:4]1[NH:1]C[C@@H:2](OC(F)(F)F)[O:3]1
bonds: broken N1–C2; formed N1–C4, C2–O3
reaction energy: -26.3 kcal/mol

reactant: FC(F)(F)O[CH:2]1N[CH2:1]1.O=C[OH:3]
product: O=C[O:3][CH2:1]N[CH2:2]OC(F)(F)F
bonds: broken C1–C2, O3–H4; formed C1–O3, C2–H4
reaction energy: -25.9 kcal/mol

reactant: FC(F)(F)OC1N[CH2:1]1.O[CH:3]=[O:2]
product: O[CH:3]([C@H:1]1N[C@@H]1OC(F)(F)F)[OH:2]
bonds: broken C1–H4; formed C1–C3, H4–O2
reaction energy: -4.7 kcal/mol